Lowest calculated barriers found (gas phase, electronic energies; reactants and products apart; closed-shell steps only)

reaction, barrier, reaction energy (eV)
CC1(C2(Cl)CNO2)CC1 -> CC1(C2=CNO2)CC1.Cl | 1.32 ± 0.03 | 1.02 ± 0.03
CC1(C2(Cl)CNO2)CC1 -> C=N.CC1(C(=O)Cl)CC1 | 1.72 ± 0.09 | -1.57 ± 0.03
CC1(C2(Cl)CNO2)CC1 -> CC1(/C(Cl)=C\NO)CC1 | 4.16 ± 0.03 | -0.16 ± 0.03
C=CC(=C)C.CO[N+](=O)[O-] -> C=CC1(C)CON(OC)O1 | 1.26 ± 0.03 | -0.25 ± 0.03
C=CC(=C)C.CO[N+](=O)[O-] -> C=C(C)C1CON(OC)O1 | 1.28 ± 0.03 | -0.26 ± 0.03
C=CC(=C)C.CO[N+](=O)[O-] -> C=CC1(C)CO1.CON=O | 2.42 ± 0.09 | -0.45 ± 0.03
N=NC(O)=S -> N#N.O[C]S | 1.05 ± 0.02 | -0.47 ± 0.02
N=NC(O)=S -> N=N.O=C=S | 1.31 ± 0.02 | -0.55 ± 0.02
N=NC(O)=S -> N=NC(=O)S | 1.51 ± 0.02 | -0.12 ± 0.02
N=NC(O)=S -> OC1=NNS1 | 1.62 ± 0.02 | 0.47 ± 0.02
N=NC(O)=S -> N#N.O=C=S.[H][H] | 1.74 ± 0.02 | -2.35 ± 0.02
N=NC(O)=S -> N#N.O.[C-]#[S+] | 2.23 ± 0.02 | -0.60 ± 0.02
CCC1(C)COC=C1NC -> C=C.CNC1=C(C)COC1 | 2.66 ± 0.03 | 1.22 ± 0.03
CCC1(C)COC=C1NC -> CCC1(C)COC/C1=N/C | 3.17 ± 0.03 | -0.02 ± 0.03
CCC1(C)COC=C1NC -> CCC(CC)=C(C=O)NC | 3.46 ± 0.03 | -0.07 ± 0.03
CCNC(C)/C=N/OC -> C/C=C/NOC.CC=N | 2.37 ± 0.03 | 1.06 ± 0.03
CCNC(C)/C=N/OC -> C=C/C=N/OC.CCN | 3.03 ± 0.03 | 0.72 ± 0.03
[O-]/C=C1/C2=N[NH+]21 -> N#CC(=N)C=O | 0.05 ± 0.02 | -4.86 ± 0.02
[O-]/C=C1/C2=N[NH+]21 -> [O-]C=C=C1N=[NH+]1 | 0.60 ± 0.09 | 0.34 ± 0.09
CNOC=O.N=CC(N)NN -> CNO.NNC(N)/C=N\C=O | 1.92 ± 0.03 | 0.45 ± 0.03
C=C1[C@@H](Br)[C@@]1(C)CC -> C=C=CC(C)(Br)CC | 1.90 ± 0.03 | -0.36 ± 0.02
C=C1[C@@H](Br)[C@@]1(C)CC -> C=C.CC1=C(C)C1Br | 2.70 ± 0.03 | 1.24 ± 0.02
C=C1[C@@H](Br)[C@@]1(C)CC -> C=C/C(Br)=C(\C)CC | 3.42 ± 0.02 | -0.87 ± 0.02